Lowest calculated barriers found (gas phase, electronic energies; products apart; ±0.8 kcal/mol)

Start: CN/N=C(\CBr)OC(N)(N)O
* CNNC(=O)CBr.NC(N)=O, energy change -19.0 kcal/mol   barrier 6.4 kcal/mol
* CN/N=C(\CBr)OC(N)=O.N, energy change -2.9 kcal/mol   barrier 39.2 kcal/mol  (loss of ammonia)
* CN/N=C(\CBr)OC(=N)N.O, energy change 13.2 kcal/mol   barrier 53.8 kcal/mol  (loss of water)